Loss of hydrogen sulfide, calculated reaction energy and barrier (gas phase, no zero-point energy; products apart; closed-shell steps only; machine-learned potential)

reaction energy, barrier in kJ/mol
C=CC1(S)CNC/C1=C/F>>C=CC1=CNC/C1=C/F.S  45 ± 3  249 ± 9
CC(=O)C(C)NCS>>C=NC(C)C(C)=O.S  77 ± 2  179 ± 2
C=CC(C)(CC)C(S)S>>C=CC(C)(C=S)CC.S  73 ± 3  185 ± 3
C[C@@H]1[C@H](F)CO[C@H]1S>>CC1=COCC1F.S  71 ± 2  229 ± 2
C[C@@](F)(S)[C@]1(Br)CO1>>C=C(F)C1(Br)CO1.S  99 ± 2  306 ± 9
C=C=C(CN)C(O)(S)CN>>C=C=C(CN)C(=O)CN.S  31 ± 3  185 ± 3
C=C(S)C(C)(C)C>>C#CC(C)(C)C.S  136 ± 2  339 ± 2
C=C(S)C1(C)CC1>>C#CC1(C)CC1.S  144 ± 2  332 ± 2
CP(C)[C@@H]1CCC=C[C@H]1S>>CP(C)C1C=CC=CC1.S  72 ± 3  209 ± 3
OPCCS>>C=CPO.S  89 ± 1  303 ± 1
C=C(P)[C@@](C)(O)[C@@H](C)CCS>>C=C[C@H](C)[C@](C)(O)C(=C)P.S  86 ± 3  324 ± 3
CCC(/C=C/S)CN>>C#CC(CC)CN.S  135 ± 2  360 ± 2